Easiest reactions found, calculated (gas phase, no zero-point energy; reactants and products apart; closed-shell steps only; machine-learned potential)

From CC1OCC=C=C1O
- C#C/C(O)=C\C.C=O: Ea = 36.6 ± 0.5 kcal/mol, energy change +7.2 ± 0.3 kcal/mol
- C=CC#CO.CC=O: Ea = 38.9 ± 0.3 kcal/mol, energy change +10.2 ± 0.3 kcal/mol
- C=COCCC#CO: Ea = 57.0 ± 2.1 kcal/mol, energy change +5.0 ± 0.3 kcal/mol
- CCOCC=C=C=O: Ea = 82.7 ± 0.4 kcal/mol, energy change -8.0 ± 0.3 kcal/mol

* * *

From C=CC(C)NS.CN1SCC1O
- C[C@@H](CCO[C@@H]1CSN1C)NS: Ea = 60.5 ± 0.8 kcal/mol, energy change -10.3 ± 0.8 kcal/mol
- C[C@@H](CCO[C@H]1CSN1C)NS: Ea = 60.5 ± 0.8 kcal/mol, energy change -11.1 ± 0.8 kcal/mol

* * *

From CCC/C(CC)=C(C)/N=N\C
- C=N/N=C(/C)C(CC)CCC: Ea = 38.7 ± 0.8 kcal/mol, energy change -16.4 ± 0.8 kcal/mol